Lowest calculated barriers found (gas phase, electronic energies; products apart; closed-shell steps only; from a machine-learned potential)

# N/C=C(/O)C1=NC1

| product | barrier (kJ/mol) | reaction energy (kJ/mol) | kind |
|---|---|---|---|
| N=C/C(O)=C1/CN1 | 102 ± 2 | 6 ± 2 | [1,5] hydrogen shift |
| CN=C=C(O)C=N | 205 ± 2 | -13 ± 2 |  |
| C/N=C1\O\C1=C\N | 220 ± 2 | 57 ± 2 |  |
| N=CC(O)C1=NC1 | 280 ± 2 | 21 ± 2 | [1,3] hydrogen shift |
| NCC(=O)C1=NC1 | 292 ± 2 | -3 ± 2 | [1,3] hydrogen shift |

* * *

# CO[C@@H](C)[C@@H]1OCC(=N)[C@@H]1N

| product | barrier (kJ/mol) | reaction energy (kJ/mol) | kind |
|---|---|---|---|
| C/C=C1\OCC(=N)C1N.CO | 306 ± 3 | 54 ± 3 | loss of methanol |
| CO[C@@H](C)[C@@H]1OCC(N)=C1N | 352 ± 3 | -8 ± 3 | [1,3] hydrogen shift |
| CO[C@@H]([C@H](C)OC)[C@@H](N)C#N | 412 ± 3 | 6 ± 3 |  |
| COC(C)COCC(=N)C=N | 438 ± 3 | 54 ± 3 |  |

* * *

# C=C1CC(O)N1NC

| product | barrier (kJ/mol) | reaction energy (kJ/mol) | kind |
|---|---|---|---|
| CN/N=C(\C)CC=O | 156 ± 2 | -79 ± 2 |  |
| C=C(CC=O)NNC | 187 ± 2 | -36 ± 2 |  |
| C=N.CC1=NC(O)C1 | 215 ± 3 | -11 ± 2 |  |

* * *

# CCC1([SiH3])CCC1

| product | barrier (kJ/mol) | reaction energy (kJ/mol) | kind |
|---|---|---|---|
| CCCC(=[SiH2])CC | 296 ± 9 | 56 ± 2 |  |

* * *

# CN[C@@H]1C[C@@H]1SC

| product | barrier (kJ/mol) | reaction energy (kJ/mol) | kind |
|---|---|---|---|
| C/N=C/C(C)SC | 235 ± 2 | -69 ± 2 |  |
| CN/C(C)=C\SC | 292 ± 2 | -65 ± 2 |  |

* * *

# C/[NH+]=C(/O[BH-]1OC(Br)C1Cl)SN

| product | barrier (kJ/mol) | reaction energy (kJ/mol) | kind |
|---|---|---|---|
| C/N=C(/OB[C@@H](Cl)[C@@H](O)Br)SN | 75 ± 4 | 61 ± 4 |  |

* * *

# C=CC#CC(C)(N)N

| product | barrier (kJ/mol) | reaction energy (kJ/mol) | kind |
|---|---|---|---|
| C#CC=C.CC(=N)N | 225 ± 3 | 40 ± 2 |  |
| C=CC#CC(C)=N.N | 238 ± 2 | 37 ± 2 | loss of ammonia |
| C=C=C=[C-]C(C)(N)[NH3+] | 267 ± 2 | 249 ± 2 | [1,5] hydrogen shift |
| CC=C=C1CC1(N)N | 328 ± 2 | 75 ± 3 |  |
| C=C/C=C1/NC1(C)N | 373 ± 2 | 13 ± 2 |  |

* * *

# CC[Si](C)(C)CCN

| product | barrier (kJ/mol) | reaction energy (kJ/mol) | kind |
|---|---|---|---|
| C=C.CC[Si](C)(C)N | 218 ± 2 | 11 ± 2 | loss of ethylene |
| C=C[Si](C)(C)CC.N | 267 ± 2 | 60 ± 2 | loss of ammonia |
| CC.C[Si]1(C)CCN1 | 305 ± 2 | 31 ± 2 | loss of ethane |
| C=CN.CC[SiH](C)C | 324 ± 3 | 111 ± 2 |  |
| C=[Si](C)CCN.CC | 384 ± 2 | 213 ± 2 | loss of ethane |
| C.CC/[Si](C)=C/CN | 394 ± 2 | 209 ± 2 | loss of methane |
| C=N.CC[Si](C)(C)C | 427 ± 2 | 79 ± 2 |  |
| C[Si](C)(C)CCCN | 493 ± 9 | -12 ± 2 |  |